[1,5] hydrogen shift, calculated (electronic energies, gas phase; closed-shell steps only; ±0.6 kcal/mol)

(barrier, reaction energy; kcal/mol)
CC(=O)/C=C1\CC=NO1 | C/C(O)=C/c1ccno1 | 21.7 | -7.1
C/C=C(/C#N)C(C)N | C=C[C-](C#N)C(C)[NH3+] | 44.9 | 43.6
CSC#C/C=C\N | CSC=C=CC=N | 41.3 | 4.1
CC1=C(C#N)CN1 | CC1=NCC1=C=N | 99.5 | 21.7
C=C(C(C)=C=N)C1CCO1 | C/C(C#N)=C(/C)C1CCO1 | 41.4 | -24.6